Isomers, calculated energies in kcal/mol (gas phase, electronic energies; best shapes found; ±0.5 kcal/mol)

isomer,energy
CC(=N)N(C)C=O,0
C/N=C(\C)NC=O,2
CC1=NC(O)N1C,28
C=C1NC(O)N1C,32
C=C([N-]C)/[NH+]=C\O,72

---

isomer,energy
BC1=NC2(CC2)C(=C)S1,0
[BH2-]=C1SC(=C)C2=[N+]1CC2,11
C=C1C2=CCN2C2[BH2-][S+]12,20